Calculated start, saddle point and product (gas phase, no zero-point energy; from a machine-learned potential, ±0.03 eV)

CN[C@H]1CO[C@@H]1Cl → CNC1=COC1.Cl (loss of hydrogen chloride)

Start (Å)
C 0.131 1.113 -1.423
N -0.739 0.007 -1.050
C -0.397 -0.700 0.156
C 1.073 -0.871 0.612
O 0.833 -0.023 1.761
C -0.533 0.119 1.444
Cl -1.601 -0.612 2.677
H 1.135 0.810 -1.738
H 0.237 1.794 -0.580
H -0.331 1.665 -2.238
H -0.847 -0.638 -1.817
H -0.972 -1.620 0.192
H 1.360 -1.877 0.914
H 1.833 -0.441 -0.037
H -0.851 1.154 1.355

Saddle point (Å), 2.03 eV above the start
C 0.185 1.050 -1.730
N -0.718 0.136 -1.050
C -0.315 -0.325 0.217
C 1.111 -0.664 0.745
O 0.723 0.100 1.977
C -0.390 0.445 1.441
Cl -1.665 -2.167 2.094
H 1.167 0.621 -1.953
H 0.330 1.937 -1.114
H -0.270 1.368 -2.664
H -1.019 -0.624 -1.639
H -0.962 -1.211 0.626
H 1.303 -1.694 1.025
H 1.956 -0.159 0.289
H -1.105 1.069 1.963

Product (Å), 0.93 eV from the start
C 0.030 0.939 -1.916
N -0.687 0.211 -0.871
C -0.016 0.143 0.353
C 1.270 -0.466 0.900
O 0.920 0.143 2.191
C -0.211 0.656 1.578
Cl -1.852 -2.660 0.959
H 1.026 0.539 -2.128
H 0.134 1.977 -1.611
H -0.558 0.909 -2.831
H -0.943 -0.714 -1.193
H -1.389 -1.475 1.159
H 1.312 -1.549 0.989
H 2.209 -0.055 0.536
H -0.911 1.280 2.111

Changing bonds at start, saddle and product (Å; atoms numbered as listed): C3–H12 1.09, 1.17, 2.27; C6–Cl7 1.79, 2.98, 3.75; Cl7–H12 2.76, 1.89, 1.29


C=CN[C@@H](C)C[C@]1(C)CN1 → C/C=N/[C@@H](C)C[C@]1(C)CN1 ([1,3] hydrogen shift)

Start (Å)
C -3.569 -1.990 -1.053
C -2.454 -1.281 -1.259
N -1.266 -1.385 -0.547
C -0.521 -0.153 -0.308
C -1.229 0.779 0.669
C 0.886 -0.523 0.148
C 1.816 0.652 0.350
C 2.007 1.564 -0.832
C 2.937 0.479 1.297
N 1.801 1.356 1.645
H -4.403 -1.892 -1.728
H -3.656 -2.690 -0.233
H -2.400 -0.581 -2.085
H -1.364 -1.943 0.292
H -0.451 0.343 -1.280
H -1.305 0.304 1.651
H -0.692 1.720 0.788
H -2.239 0.992 0.324
H 1.314 -1.199 -0.594
H 0.818 -1.083 1.088
H 2.366 1.004 -1.698
H 2.729 2.339 -0.590
H 1.072 2.053 -1.106
H 3.869 0.997 1.122
H 3.023 -0.468 1.814
H 1.192 0.865 2.290

Saddle point (Å), 2.69 eV above the start
C -3.286 -2.266 -0.849
C -2.435 -1.223 -1.332
N -1.367 -1.205 -0.570
C -0.551 -0.008 -0.344
C -1.203 0.883 0.705
C 0.849 -0.468 0.049
C 1.829 0.645 0.329
C 2.064 1.630 -0.785
C 2.935 0.360 1.266
N 1.833 1.256 1.671
H -3.910 -2.832 -1.531
H -3.800 -1.977 0.063
H -2.557 -0.534 -2.165
H -1.954 -2.259 -0.068
H -0.508 0.533 -1.295
H -1.299 0.343 1.648
H -0.611 1.780 0.881
H -2.200 1.177 0.382
H 1.240 -1.100 -0.753
H 0.763 -1.103 0.936
H 2.413 1.120 -1.684
H 2.813 2.359 -0.484
H 1.151 2.173 -1.031
H 3.887 0.854 1.132
H 2.980 -0.624 1.715
H 1.202 0.743 2.276

Product (Å), -0.28 eV from the start
C -3.079 -2.514 -1.194
C -2.193 -1.323 -1.043
N -1.505 -1.122 0.004
C -0.673 0.074 0.036
C -1.141 0.962 1.179
C 0.777 -0.377 0.205
C 1.789 0.742 0.258
C 1.821 1.676 -0.923
C 3.048 0.484 0.987
N 2.042 1.411 1.547
H -2.781 -3.096 -2.067
H -4.111 -2.201 -1.355
H -2.161 -0.618 -1.883
H -3.025 -3.138 -0.307
H -0.768 0.627 -0.909
H -1.061 0.423 2.125
H -0.540 1.868 1.239
H -2.184 1.240 1.037
H 1.029 -1.040 -0.628
H 0.845 -0.977 1.117
H 1.969 1.118 -1.850
H 2.632 2.392 -0.812
H 0.889 2.235 -1.005
H 3.962 0.958 0.658
H 3.168 -0.480 1.465
H 1.530 0.931 2.279

Changing bonds at start, saddle and product (Å; atoms numbered as listed): N3–H14 1.01, 1.31, 2.54; C1–H14 2.58, 1.54, 1.09